Addition, calculated reaction energy (gas phase, no zero-point energy; relative to separate molecules; closed-shell steps only)

reaction energy in kJ/mol
N=C1CC=CO1.OC(S)C#CS → N=C1CC[C@H](C(=C=S)[C@H](O)S)O1: -177 ± 4
N#C[C@H]1C[C@H]1F.OC1=COCP1 → N=C([C@@H]1OCPC1=O)[C@H]1C[C@H]1F: -77 ± 4
CC(=S)C1CO1.CC1=COC1C → C=C1[C@@H](C)O[C@H]1[C@](C)(S)[C@H]1CO1: -99 ± 4
C#CPCOC.O=CC1NCN1 → COCP=C=CC(O)C1NCN1: -91 ± 4
CC(=O)C(=N)Cl.O/N=C1\NN(O)O1 → CC(=O)[C@](N)(Cl)[C@]1(N=O)NN(O)O1: -17 ± 4
C/C=C/C=O.C=C=CCCl → C=C(/C=C/Cl)C(C)CC=O: -146 ± 3
C=CC[SiH3].NCC=C=S → NC/C=C(/S)C/C=C\[SiH3]: -99 ± 3
CC(=O)N=S.N=C(CN)ON → C/C(O)=[N+](\[S-])C(N)C(=N)ON: -126 ± 9
CC1(F)CP1O.CCCC1=CNO1 → CCC[C@H]1ON[C@@H]1OP1C[C@@]1(C)F: -72 ± 4
C=NC1=CC1.CN(O)C(F)Cl → C=NC1(ON(C)C(F)Cl)CC1: -181 ± 3
CC(=S)C1CO1.CC1=COC1C → C/C(S[C@]1(C)CO[C@@H]1C)=C1/CO1: -64 ± 4
C=C1NC1(O)Br.S=CCCl → C=C1N[C@]1(Br)O[C@H](S)CCl: -72 ± 3
OCSCF.OOC1=NC1 → OOC1(OCSCF)CN1: -122 ± 3
C=C=CNCO.O=CNC(Cl)Cl → C=C=CNCOC(O)NC(Cl)Cl: -4 ± 4
C=C(CC)NCl.S=CC1CC1 → CCC(CSC=C1CC1)NCl: -33 ± 3
CC(=O)SC#N.SCC1=NC1 → CC(=O)S/C=N/C1(CS)C=N1: -42 ± 3
CC(=O)SC#N.SCC1=NC1 → C[C@](O)(SC#N)[C@@]1(CS)C=N1: -38 ± 3
C/N=C(\Br)NO.CC(=S)/C=N/Cl → C/N=C(\Br)NOSC(C)/C=N/Cl: -6 ± 4
CCC(=N)N=N.CCO[SiH2]O → CC/C(N)=N/NCCO[SiH2]O: -123 ± 3
CP(C)CON.O/C=C(/F)CP → CP(C)CONC(F)(CO)CP: -123 ± 4
BC(O)C#C.ONCC1CC1 → BC(O)C(=C)ONCC1CC1: -152 ± 3
C=C=CNCO.O=CNC(Cl)Cl → C=C(/C=N\CO)OCNC(Cl)Cl: -30 ± 4
N=C=NCF.O=c1ooooo1 → N=C(/N=C/F)C1(O)OOOOO1: -48 ± 4
C#CC(N)SN.C1CSCNO1 → NSC(N)/C=C/N1CSCCO1: -164 ± 4